Easiest reactions found, calculated (electronic energies, gas phase; products apart; closed-shell steps only)

Reactions of C#CCCC(=S)c1ccc(Cl)cc1
1. C=C=CSC(=C)c1ccc(Cl)cc1; barrier 119 ± 4 kJ/mol   ΔE 14 ± 4 kJ/mol  ([3,3] sigmatropic shift)
2. Clc1ccc(C2=CCC=CS2)cc1; barrier 274 ± 4 kJ/mol   ΔE -133 ± 4 kJ/mol
3. ClC1=CC2C3=CSC(=C2C=C1)CC3; barrier 338 ± 4 kJ/mol   ΔE 308 ± 4 kJ/mol
4. S=C1CCC2=C[C@H]3C=C(Cl)[C@@H]2C=C13; barrier 390 ± 4 kJ/mol   ΔE 276 ± 4 kJ/mol
5. C#C[C@H]1CC(=S)C2=CCC(Cl)=C[C@@H]21; barrier 402 ± 4 kJ/mol   ΔE 55 ± 4 kJ/mol


Reactions of CC(=S)CN
1. C[C@H]1S[C@H]1N; barrier 169 ± 1 kJ/mol   ΔE -12 ± 1 kJ/mol
2. C=C(S)CN; barrier 179 ± 1 kJ/mol   ΔE 9 ± 2 kJ/mol
3. CC1(S)CN1; barrier 186 ± 1 kJ/mol   ΔE 60 ± 1 kJ/mol
4. C/C(S)=C\N; barrier 223 ± 1 kJ/mol   ΔE -9 ± 1 kJ/mol  ([1,3] hydrogen shift)
5. CC1(N)CS1; barrier 236 ± 1 kJ/mol   ΔE -18 ± 1 kJ/mol
6. C=N.CC=S; barrier 296 ± 9 kJ/mol   ΔE 106 ± 1 kJ/mol


Reactions of CS(=O)(=O)C(=S)COC(F)(F)F
1. C=C(SF)S(C)(=O)=O.O=C(F)F; barrier 252 ± 4 kJ/mol   ΔE 87 ± 4 kJ/mol
2. CS(=O)(=O)/C(S)=C\OC(F)(F)F; barrier 258 ± 4 kJ/mol   ΔE 5 ± 4 kJ/mol  ([1,3] hydrogen shift)
3. C=S(=O)(O)C(=S)COC(F)(F)F; barrier 271 ± 4 kJ/mol   ΔE 185 ± 4 kJ/mol  ([1,3] hydrogen shift)
4. CS(=O)(=O)C(=S)CF.O=C(F)F; barrier 298 ± 4 kJ/mol   ΔE 48 ± 4 kJ/mol


Reactions of CP(C)CC=S
1. C=CS.C=PC; barrier 165 ± 2 kJ/mol   ΔE 142 ± 2 kJ/mol
2. C=CSP(C)C; barrier 194 ± 2 kJ/mol   ΔE -31 ± 2 kJ/mol  ([1,3] shift of a group)
3. CP(C)C1CS1; barrier 223 ± 9 kJ/mol   ΔE -4 ± 2 kJ/mol
4. C=C=S.CPC; barrier 227 ± 9 kJ/mol   ΔE 128 ± 2 kJ/mol
5. CP(C)/C=C/S; barrier 231 ± 2 kJ/mol   ΔE 5 ± 2 kJ/mol
6. CP(C)/C=C\S; barrier 242 ± 2 kJ/mol   ΔE 4 ± 2 kJ/mol  ([1,3] hydrogen shift)
7. CP1CC(S)C1; barrier 299 ± 2 kJ/mol   ΔE 8 ± 2 kJ/mol


Reactions of N#CCC([SiH3])=S
1. N#C/C=C\S[SiH3]; barrier 217 ± 2 kJ/mol   ΔE -69 ± 2 kJ/mol
2. N#C/C=C(\[SiH3])S; barrier 219 ± 2 kJ/mol   ΔE -17 ± 2 kJ/mol  ([1,3] hydrogen shift)
3. N#C/C=C/S[SiH3]; barrier 220 ± 2 kJ/mol   ΔE -70 ± 2 kJ/mol
4. C=C=NC([SiH3])=S; barrier 274 ± 2 kJ/mol   ΔE 100 ± 2 kJ/mol  ([1,3] shift of a group)
5. [SiH3]c1ccns1; barrier 295 ± 2 kJ/mol   ΔE -89 ± 2 kJ/mol
6. S=C1CC=N[SiH2]1; barrier 329 ± 2 kJ/mol   ΔE -61 ± 2 kJ/mol
7. C=C=N.[SiH2]=C=S; barrier 337 ± 2 kJ/mol   ΔE 267 ± 2 kJ/mol


Reactions of CC(C)(C)C(=S)CC=O
1. CC(C)(C)/C(S)=C/C=O; barrier 203 ± 3 kJ/mol   ΔE -13 ± 3 kJ/mol  ([1,3] hydrogen shift)
2. CC(C)(C)C1=CC(O)S1; barrier 243 ± 3 kJ/mol   ΔE 30 ± 3 kJ/mol
3. CC(C)(C)C1CS1.[C-]#[O+]; barrier 250 ± 3 kJ/mol   ΔE -2 ± 3 kJ/mol  (loss of carbon monoxide)